Calculated relative energies of isomers, kJ/mol (gas phase, electronic energies; best shapes found)

isomer,energy
NCOC(Cl)C(=O)OS,0
O[C@@]1(OS)NCO[C@H]1Cl,7 ± 3
NCO[C@@H](Cl)[C@@]1(O)OS1,78 ± 3
NC[O+]([S-])C(Cl)C(=O)O,112 ± 3
NCO/C(Cl)=C(/O)OS,114 ± 3

isomer,energy
CC(=O)C(=O)C(C)=O,0
C=C(O)C(=O)C(C)=O,10 ± 1
C=C(O)C(=O)C(=C)O,51 ± 1
CC1(O)CC(=O)C1=O,58 ± 1
CC(=O)C1(O)CC1=O,123 ± 2

isomer,energy
C[C@]12C[C@]1([SiH3])/C2=C/Br,0
C[C@@]1(C#CBr)C[C@H]1[SiH3],4 ± 2
C[C@@]12/C(=C\Br)[C@@H]1[C@H]2[SiH3],28 ± 2
CC(=C=CBr)CC=[SiH2],34 ± 2

isomer,energy
C=CC(=O)NC(=O)CCC,0
C=CC(=O)NC(=O)C(C)C,14 ± 3
C=CC(=O)/N=C(\O)C(C)C,20 ± 3
C=CC(=O)N[C@@]1(O)C[C@H]1C,105 ± 3

isomer,energy
C=C1CC(F)=C1C(C)=O,0
C#C/C(C(C)=O)=C(/C)F,15 ± 3
C=C=C(C(=C)F)C(C)=O,21 ± 3
C#C/C(C(=C)F)=C(/C)O,50 ± 3
C=C=C(C(=C)O)C(=C)F,78 ± 3

isomer,energy
NC1NCSCON1,0
N/C=N\CSCON,20 ± 2
C=NC(N)SCON,64 ± 2